Easiest reactions found, calculated (gas phase, no zero-point energy; closed-shell steps only; ±0.6 kcal/mol)

reaction, barrier, reaction energy (kcal/mol)
C[C@H]1C[C@@]2(CN2)[C@H]1C >> C[C@H]1C/C(=C/N)[C@H]1C  63.8  -12.4
C[C@H]1C[C@@]2(CN2)[C@H]1C >> C/N=C1/C[C@H](C)[C@@H]1C  64.0  -12.6
C[C@H]1C[C@@]2(CN2)[C@H]1C >> C/N=C1\C[C@H](C)[C@@H]1C  65.7  -13.7
C[C@H]1C[C@@]2(CN2)[C@H]1C >> CCC(C)CC1=NC1  88.0  +0.5